Calculated reaction energies (gas phase, no zero-point energy; ±0.5 kcal/mol)

reaction, reaction energy (kcal/mol)
Cl[C@@]12CC[C@]1(Cl)C2 >> C=C1CCC1(Cl)Cl  -6.5
Cl[C@@]12CC[C@]1(Cl)C2 >> C=C(Cl)CC(=C)Cl  -13.3
Cl[C@@]12CC[C@]1(Cl)C2 >> ClC[C@]12C[C@@]1(Cl)C2  14.3
Cl[C@@]12CC[C@]1(Cl)C2 >> ClC1(Cl)CC12CC2  11.8